Isomers, calculated energies in kJ/mol (gas phase, no zero-point energy; best shapes found; ±3 kJ/mol)

CS(=O)CC(=O)OCCl < CS(=O)/C=C(\O)OCCl < C[S+](O)/C=C(\[O-])OCCl < [CH2-][S+](C)OC(=O)OCCl < [CH2-][S+](O)CC(=O)OCCl < [CH2-][S+]1CC(O)(OCCl)O1
0, 55, 65, 71, 117, 146

CNC(=O)C(C)(Cl)OC < COC(C)(Cl)C(=O)CN < COC(C)(Cl)C(=N)CO < CO[C@](C)(Cl)[C@@]1(O)CN1
0, 62, 82, 131

Brc1ccco1 < C=C=CC(=O)Br < O=CC=C=CBr < O=C(Br)C1C=C1 < Br/C=C1/C=CO1 < BrC1[C]OC=C1
0, 65, 115, 141, 178, 240

O=C1CCCO[SiH2]CO1 < CC(=O)CC(=O)OC[SiH3] < O=CCCC(=O)OC[SiH3] < C1O[C@H](C[C@@H]2CO2)O[SiH2]1 < O=C(/C=C/CO)OC[SiH3] < O=C(CC1CO1)OC[SiH3]
0, 126, 142, 167, 192, 241

CCC(C#N)COC < CCC=C=NCOC < COC[NH+]1[C-]=CCC1
0, 125, 286

C[C@@H]1C[C@H](C(=O)F)C1 < O=C(F)CC1CCC1 < O[C@]1(F)C[C@@H]2C[C@H]1C2 < C=CCC(O)(F)C=C
0, 7, 40, 73